Computed activation energies (gas phase, no zero-point energy; relative to separate molecules)

O=CC1CO1.P

| product | barrier (kcal/mol) |
|---|---|
| O[C@H](P)[C@@H]1CO1 | 42.6 ± 0.4 |


N#CCC=O.P

| product | barrier (kcal/mol) |
|---|---|
| N#CCC(O)P | 40.3 ± 0.4 |
| N=C(P)CC=O | 53.9 ± 0.4 |
| N#CCCOP | 59.9 ± 0.4 |


N#CC=O.P

| product | barrier (kcal/mol) |
|---|---|
| N#CC(O)P | 38.6 ± 0.3 |
| N=C(P)C=O | 49.7 ± 0.4 |
| OC1N=C1P | 54.4 ± 2.0 |
| N#CCOP | 56.4 ± 0.4 |


O=COC(F)(F)F.P

| product | barrier (kcal/mol) |
|---|---|
| OC(P)OC(F)(F)F | 53.8 ± 0.6 |
| FC(F)(F)OCOP | 66.3 ± 0.6 |
| C=O.FC(F)(F)OP | 66.6 ± 0.7 |


C=O.P

| product | barrier (kcal/mol) |
|---|---|
| OCP | 40.3 ± 0.2 |
| COP | 58.5 ± 0.2 |
| O=CP.[H][H] | 71.1 ± 0.2 |


O=CCC(=O)O.P

| product | barrier (kcal/mol) |
|---|---|
| O=C(O)CC(O)P | 41.9 ± 0.5 |
| O=CCC(O)(O)P | 55.6 ± 0.5 |


CC(=O)C=O.P

| product | barrier (kcal/mol) |
|---|---|
| CC(=O)C(O)P | 39.2 ± 0.4 |
| CC(O)(P)C=O | 42.0 ± 0.4 |
| CC(=O)COP | 56.3 ± 0.5 |
| CC(C=O)OP | 59.8 ± 0.4 |


O=CCCl.O=P(O)(O)O

| product | barrier (kcal/mol) |
|---|---|
| O=P(O)(O)OC(O)CCl | 4.4 ± 0.6 |
| Cl.O=CCOP(=O)(O)O | 46.1 ± 0.6 |